Lowest calculated barriers found (gas phase, electronic energies; reactants and products apart)

Start: CC#CC(C)=C=O.c1cc[nH]c1
* CC=C=C(C)C(=O)n1cccc1, energy change -34 ± 1 kcal/mol, barrier 38 ± 1 kcal/mol  (addition)
* CC=C=C(C)C(=O)c1cc[nH]c1, energy change -34 ± 1 kcal/mol, barrier 41 ± 1 kcal/mol  (addition)
* CC(=C=C(C)c1cc[nH]c1)C=O, energy change -32 ± 1 kcal/mol, barrier 52 ± 1 kcal/mol  (addition)
* CC#C[C@](C)(C=O)[C@H]1C=CN=C1, energy change -5 ± 1 kcal/mol, barrier 61 ± 2 kcal/mol  (addition)

* * *

Start: CC(C)=C=O.[SiH4]
* CC(C)=CO[SiH3], energy change -45 ± 1 kcal/mol, barrier 28 ± 1 kcal/mol  (addition)
* CC(C)([SiH3])C=O, energy change -30 ± 1 kcal/mol, barrier 28 ± 1 kcal/mol  (addition)
* CC(C)[C]O[SiH3], energy change 11 ± 1 kcal/mol, barrier 39 ± 1 kcal/mol  (addition)
* CC(C)=C(O)[SiH3], energy change -22 ± 1 kcal/mol, barrier 75 ± 1 kcal/mol  (addition)
* CC(=C=O)C[SiH3].[H][H], energy change 7 ± 1 kcal/mol, barrier 78 ± 1 kcal/mol

* * *

Start: COCC(C)=C=O.[SiH4]
* COCC(C)([SiH3])C=O, energy change -30 ± 1 kcal/mol, barrier 28 ± 1 kcal/mol  (addition)
* COC/C(C)=C\O[SiH3], energy change -43 ± 1 kcal/mol, barrier 30 ± 1 kcal/mol  (addition)

* * *

Start: COc1ccc(C(C)=C=O)cc1.[SiH4]
* COc1ccc(/C(C)=C/O[SiH3])cc1, energy change -44 ± 1 kcal/mol, barrier 27 ± 1 kcal/mol  (addition)
* COc1ccc(C(C)([SiH3])C=O)cc1, energy change -27 ± 1 kcal/mol, barrier 28 ± 1 kcal/mol  (addition)
* COC1=CC/C(=C(/C)C(=O)[SiH3])C=C1, energy change 2 ± 1 kcal/mol, barrier 43 ± 1 kcal/mol  (addition)
* CO[C@@H]1C=C[C@]([SiH3])(C(C)=C=O)C=C1, energy change 13 ± 1 kcal/mol, barrier 50 ± 1 kcal/mol  (addition)
* COC1=CC/C(=C(\C)C(=O)[SiH3])C=C1, energy change 3 ± 1 kcal/mol, barrier 61 ± 1 kcal/mol  (addition)

* * *

Start: O=C=CCCl.[SiH4]
* O=CC([SiH3])CCl, energy change -30 ± 1 kcal/mol, barrier 28 ± 1 kcal/mol  (addition)
* [SiH3]O/C=C/CCl, energy change -43 ± 1 kcal/mol, barrier 30 ± 1 kcal/mol  (addition)
* O=C([SiH3])CCCl, energy change -26 ± 1 kcal/mol, barrier 57 ± 1 kcal/mol  (addition)

* * *

Start: CC(=C=O)OC(F)(F)F.[SiH4]
* C/C(=C\O[SiH3])OC(F)(F)F, energy change -52 ± 1 kcal/mol, barrier 22 ± 1 kcal/mol  (addition)
* CC([SiH3])(C=O)OC(F)(F)F, energy change -35 ± 1 kcal/mol, barrier 22 ± 1 kcal/mol  (addition)
* C/C(=C/O[SiH3])OC(F)(F)F, energy change -52 ± 1 kcal/mol, barrier 24 ± 1 kcal/mol  (addition)
* CC(OC(F)(F)F)C(=O)[SiH3], energy change -37 ± 1 kcal/mol, barrier 56 ± 1 kcal/mol  (addition)